Isomers, calculated energies in kcal/mol (gas phase, electronic energies; best shapes found)

O=C1CC(Cl)=C1Cl  0.0
C=C(Cl)C(Cl)=C=O  5.8 ± 0.5
C=C=C(Cl)C(=O)Cl  6.5 ± 0.5

CC1CCC(=O)C1=O  0.0
O=C1CC[C@@H]2C[C@]12O  11.7 ± 0.3
CCC1CC(=O)C1=O  18.5 ± 0.3
O=C1[C@@H]2CC[C@@]1(O)C2  18.6 ± 0.3

C/C=C(\C)S[SiH2]C  0.0
C=CCCS[SiH2]C  5.2 ± 0.5
C[SiH2]S[C@@H]1C[C@H]1C  8.5 ± 0.5
C[SiH2]C(C)CC=S  19.4 ± 0.5
C/[SiH]=[S+]/[CH-]C(C)C  42.1 ± 2.1

C=C=NC(C)C#N  0.0
CC=C=NCC#N  2.1 ± 0.7
[C-]#[N+]C[C]/N=C\C  39.7 ± 0.7
[C-]#[N+]C(C)[C]N=C  44.0 ± 0.7
CC1N=C2CN=C21  78.7 ± 0.7

CC(=O)CON  0.0
CC1(CO)NO1  8.6 ± 0.4
CC1(O)CON1  12.2 ± 0.4
CC1(NO)CO1  17.4 ± 0.4

CC(C=O)C(=O)[S-]  0.0
CSC(=O)/C=C/[O-]  7.5 ± 0.5
CO/C([S-])=C\C=O  18.2 ± 0.5
CSC([O-])=C=CO  49.1 ± 0.6
[CH2-]SC(=O)CC=O  49.7 ± 0.5
[CH2-][SH+]/C([O-])=C/C=O  62.1 ± 0.5